Loss of fluoromethane: 5 computed examples (gas phase, no zero-point energy; products apart; closed-shell steps only; from a machine-learned potential)

(barrier, reaction energy; kcal/mol)
CC[C@]1(CF)NCC[C@@H]1C → CCC1=NCCC1C.CF: 80 ± 1, 13 ± 1
CC(C)CCC(Br)CF → CC(C)C/C=C/Br.CF: 95 ± 2, 29 ± 1
FCCCBr → C=CBr.CF: 96 ± 2, 30 ± 1
CCC(F)(N=C=O)SC → CCC(=S)N=C=O.CF: 84 ± 1, 20 ± 1
CCC(F)Br → C=CBr.CF: 112 ± 1, 31 ± 1